Easiest reactions found, calculated (electronic energies, gas phase; products apart)

CC1=C[NH+](c2n[nH]c([O-])n2)C1=S
- CC1=C(S)[N+](c2n[nH]c([O-])n2)=C1: barrier 49.6 ± 2.2 kcal/mol, ΔE 14.2 ± 2.2 kcal/mol

---

C=C(S)C(C)/C(C)=C/C
- CC[C@]1(C)CC(=S)[C@@H]1C: barrier 50.8 ± 2.2 kcal/mol, ΔE -1.4 ± 0.6 kcal/mol
- C/C=C(\C)C(C)C(C)=S: barrier 56.2 ± 0.6 kcal/mol, ΔE -3.6 ± 0.6 kcal/mol
- C/C=C(\C)[C@H](C)[C@H]1CS1: barrier 58.9 ± 2.1 kcal/mol, ΔE -0.9 ± 0.6 kcal/mol
- C/C=C(/C)S.CC#CC: barrier 69.6 ± 0.6 kcal/mol, ΔE 31.2 ± 0.6 kcal/mol
- CC1=C(S)C[C@H](C)[C@@H]1C: barrier 77.0 ± 0.6 kcal/mol, ΔE -19.5 ± 0.6 kcal/mol
- C/C=C(\C)CC.C=C=S: barrier 80.1 ± 0.6 kcal/mol, ΔE 26.1 ± 0.6 kcal/mol

---

C=C(/C=N\C=O)CC
- CCC1=CN=COC1: barrier 26.4 ± 0.6 kcal/mol, ΔE -3.9 ± 0.6 kcal/mol